Computed activation energies (gas phase, electronic energies; ±3 kJ/mol)

Start: C=C(C)C(CC(C)=O)N=O
- C=C(C)C(/C=C(/C)O)=N/O: activation energy 143 kJ/mol
- C=C1C[C@](C)(O)C[C@H]1N=O: activation energy 201 kJ/mol
- C=C1CC(N=O)C(C)(C)O1: activation energy 220 kJ/mol
- C=C1C[C@H](N=O)[C@H](C)CO1: activation energy 268 kJ/mol
- C=C(C)/C(CC(C)=O)=N/O: activation energy 278 kJ/mol
- C=C(C)C(/C=C(\C)O)N=O: activation energy 282 kJ/mol